Isomers, calculated energies in kJ/mol (gas phase, electronic energies; best shapes found; from a machine-learned potential, ±2 kJ/mol)

isomer,energy
C=C(C)/N=C/C=N\C(=O)F,0
C=C(C)/N=C\C=N/C(=O)F,15
C=C(C)N1C=CN=C(F)O1,195

isomer,energy
CC(C#N)(C=N)CO,0
CC1(C=N)COC1=N,53
N=CC1(CO)CC1=N,149

isomer,energy
C=C/C=C\C#CF,0
C=C/C=C/C#CF,1
FC#C[C@H]1[C@H]2C[C@@H]12,127

isomer,energy
C=C(C/C=N/O)C(=O)CC,0
CCC(=O)/C(C)=C\CN=O,68
CCC(=O)[C@@]1(C)C[C@H]1N=O,80

isomer,energy
C[C@@]1(S)C=NN[C@H]1O,0
C[C@]1(O)C=NN[C@@H]1S,1
CC(S)(C=O)/C=N\N,37
CC(S)(C=O)CN=N,59
CC(=S)/C=N\NCO,74

isomer,energy
CN1C(=O)C1(C)F,0
C/C(F)=C1\ON1C,213
C=C(F)[C-]1O[NH+]1C,370